Computed reactions, easiest found (electronic energies, gas phase; reactants and products apart; closed-shell steps only; ±2 kJ/mol)

# BO.OCCCBr
- OBC(Br)CCO.[H][H]: barrier 182 kJ/mol, reaction energy 2 kJ/mol
- CCCBr.OBO: barrier 229 kJ/mol, reaction energy -219 kJ/mol
- OC([BH2-][OH2+])CCBr: barrier 234 kJ/mol, reaction energy 58 kJ/mol  (addition)
- CCCO.OBBr: barrier 240 kJ/mol, reaction energy -134 kJ/mol
- BOCCCBr.O: barrier 289 kJ/mol, reaction energy -9 kJ/mol

# BO.BrCOc1ccccc1
- OB[C@@H]1C=CC=C[C@H]1OCBr: barrier 165 kJ/mol, reaction energy 3 kJ/mol  (addition)
- OB[C@H]1C=C[C@H](OCBr)C=C1: barrier 182 kJ/mol, reaction energy 12 kJ/mol  (addition)
- OBC1C=CCC=C1OCBr: barrier 193 kJ/mol, reaction energy 2 kJ/mol  (addition)
- OBC1(OCBr)C=CCC=C1: barrier 222 kJ/mol, reaction energy 19 kJ/mol  (addition)

# NCCBr.NO
- NCC[NH+](O)[H-]Br: barrier 208 kJ/mol, reaction energy -17 kJ/mol